Computed activation energies (gas phase, no zero-point energy; closed-shell steps only; from a machine-learned potential)

C[C:1](/N=C\C(=O)[OH:3])=[O:2]>>C[C:1]1([OH:2])N=CC(=O)[O:3]1
broken O3–H4; formed C1–O3, O2–H4
activation energy 1.29 ± 0.02 eV

CC(/N=[CH:2]\[C:3](O)=[O:4])=[O:1]>>CC1=N[C@@H:2]2[C@:3](O)([O:1]1)[O:4]2
formed O1–C3, C2–O4
activation energy 1.54 ± 0.02 eV

O[C:3](/C=N\C([CH3:1])=[O:2])=[O:4]>>O[C:3]1([OH:4])C=NC(=[CH2:1])[O:2]1
broken C1–H5; formed O2–C3, O4–H5
activation energy 2.69 ± 0.02 eV

O=C(O)/C=N\C([CH3:1])=[O:2]>>O=C(O)/C=N\C(=[CH2:1])[OH:2]
broken C1–H3; formed O2–H3
activation energy 3.05 ± 0.02 eV

O=C(O)/[CH:3]=N\C([CH3:1])=[O:2]>>O=C(O)[CH2:3]/N=C1\[CH2:1][O:2]1
broken C1–H4; formed C1–O2, C3–H4
activation energy 3.27 ± 0.02 eV

C=CC[CH2:1]C(/N=C/CC(=O)O)=[O:2]>>C=CC/[CH:1]=C(/N=C/CC(=O)O)[OH:2]
broken C1–H3; formed O2–H3
activation energy 3.19 ± 0.04 eV

C=[CH:3]CCC(/N=[CH:2]/CC(=O)O)=[O:1]>>C=[C:3]1CC/C(=N/[CH2:2]CC(=O)O)[O:1]1
broken C3–H4; formed O1–C3, C2–H4
activation energy 3.67 ± 0.04 eV

O=S(/C=N\[C:1](CCCl)=[O:2])([CH3:3])=[O:4]>>O=S1(=[CH2:3])C=N[C:1](CCCl)([OH:2])[O:4]1
broken C3–H5; formed C1–O4, O2–H5
activation energy 2.44 ± 0.03 eV

COC/[CH:2]=[N:1]/C(=O)CN(C)[CH3:3]>>COC[CH2:2][N:1]1C(=O)CN(C)[CH2:3]1
broken C3–H4; formed N1–C3, C2–H4
activation energy 2.11 ± 0.03 eV

COC/C=N/C([CH2:1]N(C)C)=[O:2]>>COC/C=N/C(=[CH:1]\N(C)C)[OH:2]
broken C1–H3; formed O2–H3
activation energy 2.79 ± 0.03 eV

COC/[CH:3]=[N:2]/[C:1](=O)CN(C)C>>CN(C)C[CH:1]=O.COC[C:3]#[N:2]
broken C1–N2, C3–H4; formed C1–H4
activation energy 3.14 ± 0.03 eV

CN(C)CC(=O)/N=C/[CH2:1][O:2][CH3:3]>>CN(C)CC(=O)/N=C/[CH:1]=[O:2].[CH4:3]
broken C1–H4, O2–C3; formed C3–H4
activation energy 3.87 ± 0.09 eV

O=[C:2](N=[CH2:3])[CH2:1][CH:4]1C[CH2:5]1>>O=[C:2]=N[CH2:3][CH2:5]C[CH:4]=[CH2:1]
broken C1–C2, C4–C5; formed C3–C5
activation energy 2.32 ± 0.03 eV

O=[C:2](N=[CH2:3])[CH2:1][CH:4]1CC1>>C1C[C:4]1=[CH2:1].O=[C:2]=N[CH3:3]
broken C1–C2, C4–H5; formed C3–H5
activation energy 2.45 ± 0.02 eV

C1CC1[CH2:1]C(N=[CH2:3])=[O:2]>>C1CC1[CH:1]1/C(=N\[CH3:3])[O:2]1
broken C1–H4; formed C1–O2, C3–H4
activation energy 2.93 ± 0.03 eV

C=NC(=O)[CH2:1][CH:2]1C[CH2:3]1>>C=NC(=O)/[CH:1]=[CH:2]/C[CH3:3]
broken C1–H4, C2–C3; formed C3–H4
activation energy 3.34 ± 0.09 eV

C(C(N=[CH2:2])=[O:1])C1C[CH2:3]1>>C1C([OH:1])=N[CH2:2][C@@H:3]2C[C@H]12
broken C3–H4; formed O1–H4, C2–C3
activation energy 3.59 ± 0.02 eV

CN(C)/[CH:2]=N/C(=O)[CH2:1]N>>CN(C)[CH2:2]/N=C(/[O-])[CH:1]=[NH2+]
broken C1–H3; formed C2–H3
activation energy 2.65 ± 0.03 eV

C[N:2](/C=[N:1]/C(=O)CN)[CH3:3]>>C/[N:2]=C/[N:1](C(=O)CN)[CH3:3]
broken N2–C3; formed N1–C3
activation energy 3.18 ± 0.03 eV

CN(C)/C=[N:3]/[C:2](=O)[CH2:1]N>>CN(C)/C=[N:3]/[CH2:1]N.[O+]#[C-:2]
broken C1–C2, C2–N3; formed C1–N3
activation energy 4.51 ± 0.03 eV

O=C(Cc1c[cH:3]c(Cl)c[cH:4]1)/[N:1]=[CH:2]/C(=O)O>>O=C1CC2=C[C@H:3]3C(Cl)=C[C@@H:4]2[C@H:2](C(=O)O)[N:1]13
formed N1–C3, C2–C4
activation energy 3.54 ± 0.05 eV

O=C(O)/[CH:2]=N/C(Cc1ccc(Cl)c[cH:3]1)=[O:1]>>O=C(O)[CH:2]1N=C([OH:1])Cc2ccc(Cl)c[c:3]21
broken C3–H4; formed O1–H4, C2–C3
activation energy 3.54 ± 0.05 eV

O=C(COc1ccccc1)/N=[CH:1]/[CH2:2][OH:3]>>O=C(COc1ccccc1)N=[C:1]=[CH2:2].[OH2:3]
broken C1–H4, C2–O3; formed O3–H4
activation energy 3.53 ± 0.04 eV

CC(/N=C\[CH3:2])=[O:1]>>C/C(=N/C=[CH2:2])[OH:1]
broken C2–H3; formed O1–H3
activation energy 1.41 ± 0.02 eV

CC(/N=[CH:2]\[CH3:1])=[O:3]>>CC1=N[CH2:2][CH2:1][O:3]1
broken C1–H4; formed C1–O3, C2–H4
activation energy 2.93 ± 0.02 eV

C/C=N\C([CH3:1])=[O:2]>>C/C=N\C(=[CH2:1])[OH:2]
broken C1–H3; formed O2–H3
activation energy 3.01 ± 0.02 eV

O=[C:2](/N=C\[CH3:3])[CH3:1]>>O=[C:2]=NC=[CH2:3].[CH4:1]
broken C1–C2, C3–H4; formed C1–H4
activation energy 3.19 ± 0.02 eV

[SiH3][CH2:1]C(/N=C/c1ccc(Cl)cc1)=[O:2]>>[SiH3]/[CH:1]=C(/N=C/c1ccc(Cl)cc1)[OH:2]
broken C1–H3; formed O2–H3
activation energy 2.77 ± 0.04 eV

O=C([CH2:1]c1ccncc1)/[N:2]=C/c1ccc(C(F)(F)F)cc1>>[O-]C(=[CH:1]/c1ccncc1)/[NH+:2]=C/c1ccc(C(F)(F)F)cc1
broken C1–H3; formed N2–H3
activation energy 3.07 ± 0.06 eV

O=C(Cc1c[cH:4]c(F)c[cH:3]1)/[N:1]=[CH:2]/c1ccncc1>>O=C1CC2=C[C@H:4]3C(F)=C[C@@H:3]2[N:1]1[C@@H:2]3c1ccncc1
formed N1–C3, C2–C4
activation energy 2.37 ± 0.05 eV